Calculated barriers (electronic energies, gas phase; closed-shell steps only; ±0.5 kcal/mol)

CC[C@@]1(C)C[Si@@H]1O

| product | barrier (kcal/mol) |
|---|---|
| C=C(CC)[SiH](C)O | 55 |